C=C(C)/C=C/CCl with 8 partners: lowest computed barriers found (gas phase, electronic energies; relative to the pair in contact; products in contact; from a machine-learned potential, ±0.6 kcal/mol)

barrier and reaction energy in kcal/mol
methanethiolate → C=C(C)/C=C/CSC.[Cl-]   5   -31
hydronium → O.[CH2+]/C(C)=C/CCCl   7   +4
hydroxide → C=C(C)/C=C/CO.[Cl-]   8   -48
acetate → C=C(C)/C=C/COC(C)=O.[Cl-]   13   -11
cyanide → C=C(C)/C=C/CC#N.[Cl-]   13   -35
methaniminium → C=[NH+]C(C=C(C)C)CCl   14   -22
nitrite → C=C/C=C(\C)CON=O.[Cl-]   18   -3
borohydride → B.C=CCC(=C)C.[Cl-]   23   -8